Easiest reactions found, calculated (electronic energies, gas phase; relative to separate molecules; products apart, ions in contact; closed-shell steps only)

Reactions of C=C1SCSS1.CN1C=NOC1

| product | barrier (kcal/mol) | reaction energy (kcal/mol) | kind |
|---|---|---|---|
| CN1CONC1/C=C1\SCSS1 | 61.7 ± 0.9 | -7.5 ± 0.8 | addition |

---

Reactions of CCC[C@@](C)(O)C[C@H](C)O

| product | barrier (kcal/mol) | reaction energy (kcal/mol) | kind |
|---|---|---|---|
| CCC/C(C)=C\C(C)O.O | 69.9 ± 0.4 | +16.0 ± 0.4 | loss of water |
| C=C(CCC)CC(C)O.O | 74.0 ± 0.4 | +18.2 ± 0.4 | loss of water |
| CC/C=C(/C)CC(C)O.O | 74.1 ± 0.4 | +14.0 ± 0.4 | loss of water |
| C=CCC(C)(O)CCC.O | 74.8 ± 0.4 | +16.7 ± 0.4 | loss of water |
| C/C=C\C(C)(O)CCC.O | 79.4 ± 0.4 | +17.6 ± 0.4 | loss of water |
| C.CCCC(=O)CC(C)O | 89.0 ± 0.5 | +6.0 ± 0.4 | loss of methane |
| CC(=O)CC(C)O.CCC | 89.9 ± 0.4 | +8.3 ± 0.4 |  |
| C.CCCC(C)(O)CC=O | 92.5 ± 0.4 | +11.7 ± 0.4 | loss of methane |
| CC(C)O.CCCC(C)=O | 93.3 ± 0.4 | +10.7 ± 0.4 |  |

---

Reactions of O=C(Cl)C1CCC1(Cl)Cl

| product | barrier (kcal/mol) | reaction energy (kcal/mol) | kind |
|---|---|---|---|
| Cl.O=C=C1CCC1(Cl)Cl | 52.0 ± 0.6 | +31.8 ± 0.6 | loss of hydrogen chloride |
| Cl.O=C(Cl)C1=C(Cl)CC1 | 57.8 ± 0.6 | +16.8 ± 0.6 | loss of hydrogen chloride |
| Cl.O=C(Cl)C1CC=C1Cl | 60.8 ± 0.6 | +20.1 ± 0.6 | loss of hydrogen chloride |
| ClC1=CC(Cl)(Cl)CCO1 | 67.1 ± 2.1 | +2.5 ± 0.6 | [1,3] shift of a group |
| C=CC(Cl)(Cl)/C=C(\O)Cl | 71.0 ± 2.1 | +19.1 ± 0.6 |  |
| O/C(Cl)=C1/CCC1(Cl)Cl | 75.7 ± 0.6 | +17.7 ± 0.6 | [1,3] hydrogen shift |
| O=C1CCC(Cl)(Cl)C1Cl | 78.5 ± 0.6 | -11.1 ± 0.6 |  |
| O=C=CC(Cl)(Cl)CCCl | 81.8 ± 0.7 | +10.0 ± 0.6 |  |
| ClC1CCC1(Cl)Cl.[C-]#[O+] | 88.7 ± 0.6 | +10.6 ± 0.6 | loss of carbon monoxide |

---

Reactions of C[BH2-]N(C#[O+])CO

| product | barrier (kcal/mol) | reaction energy (kcal/mol) | kind |
|---|---|---|---|
| BN(CO)C(C)=O | 21.4 ± 0.5 | -31.7 ± 0.5 | [1,3] shift of a group |
| C=O.CBN=C=O.[H][H] | 26.1 ± 0.5 | +4.0 ± 0.5 |  |
| C=O.C[BH2-]N=C=[OH+] | 38.6 ± 0.5 | +39.5 ± 0.5 | loss of formaldehyde |
| BN=C=O.C.C=O | 40.3 ± 0.5 | +0.5 ± 0.5 |  |
| CBN1COC1=O.[H][H] | 45.6 ± 0.5 | -12.0 ± 0.5 | loss of hydrogen |
| CBN=C=O.CO | 45.9 ± 0.5 | -25.2 ± 0.5 | loss of methanol |
| C=[N+]([BH2-]C)C(=O)O | 49.9 ± 0.5 | -7.9 ± 0.5 | [1,3] shift of a group |

---

Reactions of N/C(CCO)=N\C1=NC1

| product | barrier (kcal/mol) | reaction energy (kcal/mol) | kind |
|---|---|---|---|
| N=C(CCO)/N=C1/CN1 | 26.3 ± 0.6 | +12.3 ± 0.6 | [1,5] hydrogen shift |

---

Reactions of CC[C@@](C)(N)[C@@H](CN)NN

| product | barrier (kcal/mol) | reaction energy (kcal/mol) | kind |
|---|---|---|---|
| C=C(NN)C(C)(N)CC.N | 75.9 ± 0.8 | +7.2 ± 0.7 | loss of ammonia |
| C.CCC(=N)C(CN)NN | 83.9 ± 2.1 | +12.1 ± 0.7 | loss of methane |
| C=N.CCC(C)(N)CNN | 103.8 ± 0.7 | +22.6 ± 0.7 |  |
| CC.CC(=N)C(CN)NN | 104.0 ± 0.7 | +11.5 ± 0.7 | loss of ethane |

---

Reactions of CCNC(F)(F)C=O

| product | barrier (kcal/mol) | reaction energy (kcal/mol) | kind |
|---|---|---|---|
| CC/N=C(\F)C=O.F | 39.8 ± 0.6 | +12.9 ± 0.6 | loss of hydrogen fluoride |
| CC/N=C(/F)C=O.F | 55.3 ± 0.6 | +17.0 ± 0.6 | loss of hydrogen fluoride |
| CCNC(F)=C=O.F | 59.0 ± 0.6 | +35.9 ± 0.6 | loss of hydrogen fluoride |
| C=C.NC(F)(F)C=O | 83.1 ± 0.6 | +20.4 ± 0.6 | loss of ethylene |
| C[C@@H]1NC(F)(F)[C@H]1O | 89.7 ± 0.6 | +4.1 ± 0.6 |  |

---

Reactions of CNOC(N)=S.O/C=C(/O)CCl

| product | barrier (kcal/mol) | reaction energy (kcal/mol) | kind |
|---|---|---|---|
| CNOC(N)=S.O=CC(O)CCl | 22.0 ± 0.8 | -8.8 ± 0.8 |  |
| CNO[C@@](N)(S)[C@](O)(C=O)CCl | 27.8 ± 0.8 | -9.1 ± 0.9 | addition |
| CNO[C@@H](N)S[C@H](O)C(=O)CCl | 39.9 ± 0.8 | -8.3 ± 0.8 | addition |
| CNOC(=S)NC(O)(CO)CCl | 40.6 ± 0.8 | -24.5 ± 0.9 | addition |
| NC(=S)ONCC(O)(CO)CCl | 96.8 ± 0.8 | -23.1 ± 0.8 | addition |

---

Reactions of N#CSC(N)(F)Br

| product | barrier (kcal/mol) | reaction energy (kcal/mol) | kind |
|---|---|---|---|
| N=C(F)Br.N=C=S | 23.6 ± 0.6 | +6.2 ± 0.5 |  |
| Br.N#CSC(=N)F | 33.3 ± 0.5 | +12.6 ± 0.6 | loss of hydrogen bromide |
| NC(F)(Br)N=C=S | 40.0 ± 0.5 | -8.6 ± 0.5 | [1,3] shift of a group |
| F.N#CSC(=N)Br | 41.3 ± 0.5 | +9.4 ± 0.5 | loss of hydrogen fluoride |

---

Reactions of C=C[C@@]1(CC)O[Si@@H]1C

| product | barrier (kcal/mol) | reaction energy (kcal/mol) | kind |
|---|---|---|---|
| C=C/C(=C\C)[SiH](C)O | 39.1 ± 0.6 | -30.1 ± 0.6 |  |
| C/C=C(/CC)[Si](C)=O | 48.6 ± 0.6 | -22.1 ± 0.6 |  |
| C=CC1(CC)[OH+][Si-]1C | 60.9 ± 0.6 | +35.9 ± 0.6 | [1,2] hydrogen shift |

---

Reactions of CCO/C=N/O.N#CC(=S)SN

| product | barrier (kcal/mol) | reaction energy (kcal/mol) | kind |
|---|---|---|---|
| CCOC(N=O)C(=N)C(=S)SN | 34.5 ± 0.9 | +11.4 ± 0.8 | addition |
| CCO[C@@H](N=O)[C@@](S)(C#N)SN | 38.2 ± 0.8 | +7.4 ± 0.8 | addition |
| CCOC(N=O)/N=C/C(=S)SN | 46.9 ± 0.8 | +10.2 ± 0.8 | addition |
| CCO/C(N=C=C(S)SN)=N/O | 66.8 ± 0.8 | +9.8 ± 0.8 | addition |

---

Reactions of N=C=C(F)C=O.NNC1=NC1

| product | barrier (kcal/mol) | reaction energy (kcal/mol) | kind |
|---|---|---|---|
| N#C/C(F)=C\[O-].NNC1=[NH+]C1 | -2.2 ± 0.8 | -10.8 ± 0.8 | hydrogen transfer between molecules |
| N=C=C(F)C(O)N1C/C1=N/N | 30.0 ± 0.8 | -11.3 ± 0.8 | addition |
| N#C[C@@](F)(C=O)N1C[C@H]1NN | 30.3 ± 0.8 | -43.3 ± 0.8 | addition |